Calculated reaction path (electronic energies, gas phase; machine-learned potential, ±2 kJ/mol)

CC(C)=C(C)C(=O)Br → Br.C=C(C)C(C)=C=O (loss of hydrogen bromide)

Start (Å)
C -0.311 1.392 -1.174
C -0.048 0.014 -0.642
C -0.146 -1.052 -1.693
C 0.222 -0.206 0.660
C 0.305 0.866 1.716
C 0.420 -1.597 1.120
O 1.065 -2.467 0.642
Br -0.606 -1.984 2.777
H -1.270 1.406 -1.694
H -0.329 2.160 -0.407
H 0.450 1.654 -1.910
H 0.666 -0.927 -2.412
H -1.079 -0.930 -2.244
H -0.092 -2.062 -1.304
H -0.677 1.113 2.120
H 0.921 0.537 2.550
H 0.751 1.769 1.310

Saddle point (Å), 156 kJ/mol above the start
C -0.381 1.422 -1.016
C -0.004 0.017 -0.683
C -0.516 -1.050 -1.442
C 0.688 -0.195 0.527
C 1.053 0.894 1.510
C 0.893 -1.472 0.919
O 1.168 -2.525 1.270
Br -2.319 -2.081 0.809
H -1.045 1.448 -1.875
H -0.870 1.904 -0.170
H 0.514 2.002 -1.249
H -0.950 -0.802 -2.403
H -1.451 -1.388 -0.630
H 0.019 -1.994 -1.426
H 0.158 1.336 1.944
H 1.661 0.500 2.321
H 1.626 1.674 1.012

Product (Å), 107 kJ/mol from the start
C -0.298 1.321 -1.062
C 0.052 -0.108 -0.774
C -0.368 -1.104 -1.572
C 0.858 -0.338 0.439
C 0.842 0.610 1.615
C 1.607 -1.423 0.499
O 2.284 -2.368 0.542
Br -2.997 -0.653 1.114
H -0.860 1.399 -1.989
H -0.906 1.739 -0.256
H 0.600 1.935 -1.142
H -0.911 -0.887 -2.481
H -2.022 -0.850 0.087
H -0.155 -2.143 -1.352
H -0.159 0.676 2.042
H 1.521 0.274 2.395
H 1.154 1.609 1.311

Changing bonds at start, saddle and product (Å; atoms numbered as listed): C3–H13 1.09, 1.28, 2.36; C6–Br8 1.99, 3.27, 4.71; Br8–H13 5.15, 1.82, 1.43


CCC(=O)OCCF → C=CF.CCC(=O)O

Start (Å)
C 0.970 -0.107 2.506
C -0.124 -0.806 1.698
C 0.121 -0.640 0.226
O 0.606 -1.470 -0.502
O -0.237 0.591 -0.189
C 0.007 0.868 -1.572
C -1.075 0.309 -2.452
F -2.269 0.968 -2.207
H 0.985 0.959 2.291
H 0.797 -0.240 3.571
H 1.948 -0.523 2.265
H -0.137 -1.872 1.907
H -1.097 -0.382 1.941
H 0.968 0.452 -1.871
H 0.026 1.953 -1.646
H -0.815 0.462 -3.499
H -1.228 -0.751 -2.263

Saddle point (Å), 239 kJ/mol above the start
C 0.859 -0.194 2.572
C -0.175 -0.839 1.661
C 0.035 -0.521 0.204
O -0.278 -1.404 -0.658
O 0.485 0.614 -0.116
C 0.011 1.215 -1.893
C -0.844 0.303 -2.500
F -2.191 0.561 -2.359
H 0.862 0.886 2.451
H 0.643 -0.427 3.613
H 1.859 -0.560 2.344
H -0.189 -1.922 1.759
H -1.178 -0.482 1.910
H 1.044 1.224 -2.200
H -0.370 2.112 -1.429
H -0.600 -0.083 -3.482
H -0.531 -0.713 -1.672

Product (Å), 43 kJ/mol from the start
C 0.937 -0.222 3.046
C 0.045 -0.904 2.026
C 0.132 -0.271 0.666
O -0.709 -0.856 -0.208
O 0.855 0.644 0.362
C -0.164 1.134 -2.773
C -1.054 0.448 -3.472
F -2.363 0.731 -3.415
H 0.667 0.824 3.157
H 0.843 -0.709 4.015
H 1.978 -0.262 2.738
H 0.302 -1.959 1.908
H -1.003 -0.887 2.326
H 0.880 0.872 -2.850
H -0.453 1.951 -2.132
H -0.843 -0.376 -4.136
H -0.609 -0.390 -1.052

Bond lengths, start to saddle to product (Å; atoms in order): O5–C6 1.43, 1.93, 3.33; C7–H17 1.09, 1.35, 2.60; O4–H17 2.64, 1.25, 0.97


CN1OC1(O)C=O → C/[N+]([O-])=C(/O)C=O (ring opening)

Start (Å)
C 0.582 -0.418 -1.542
N 0.233 -0.953 -0.229
O 1.182 -0.397 0.829
C -0.172 -0.076 0.803
O -0.967 -0.591 1.784
C -0.540 1.389 0.658
O -0.532 2.001 -0.376
H -0.337 -0.379 -2.124
H 1.022 0.573 -1.493
H 1.269 -1.120 -2.003
H -0.790 -1.536 1.826
H -0.836 1.848 1.613

Saddle point (Å), 165 kJ/mol above the start
C 0.684 -0.321 -1.465
N 0.245 -0.808 -0.173
O 1.354 -0.962 0.782
C -0.396 -0.067 0.709
O -0.871 -0.561 1.836
C -0.855 1.364 0.526
O -0.847 1.914 -0.542
H -0.181 -0.133 -2.094
H 1.284 0.582 -1.367
H 1.292 -1.114 -1.891
H -0.395 -1.397 1.973
H -1.200 1.846 1.451

Product (Å), -68 kJ/mol from the start
C 0.817 -0.218 -1.363
N 0.461 -0.590 0.008
O 1.023 -1.631 0.517
C -0.391 0.069 0.764
O -0.589 -0.421 1.984
C -1.121 1.274 0.382
O -1.009 1.845 -0.683
H -0.081 -0.044 -1.945
H 1.413 0.689 -1.352
H 1.389 -1.054 -1.743
H 0.002 -1.207 2.002
H -1.799 1.629 1.172

Bond lengths, start to saddle to product (Å; atoms in order): O3–C4 1.39, 1.97, 2.23